Calculated start, saddle point and product (gas phase, electronic energies; from a machine-learned potential, ±2 kJ/mol)

CCC(N)([SiH3])OC → C.C/C=C(\N)O[SiH3] (loss of methane)

20
reactant, positions in Å
C 1.927 -0.902 -0.648
C 0.697 -0.032 -0.879
C -0.265 0.047 0.304
N -0.896 -1.259 0.492
Si 0.523 0.740 1.896
O -1.290 1.013 0.077
C -2.050 0.844 -1.112
H 2.521 -0.555 0.197
H 2.568 -0.890 -1.528
H 1.662 -1.943 -0.462
H 0.146 -0.417 -1.740
H 1.007 0.986 -1.120
H -0.206 -1.997 0.518
H -1.413 -1.289 1.361
H -0.563 0.908 2.880
H 1.202 2.027 1.651
H 1.503 -0.224 2.446
H -1.508 1.211 -1.984
H -2.320 -0.201 -1.258
H -2.951 1.438 -0.982

20
transition state, 227 kJ/mol above the reactant
C 1.800 -1.805 -0.637
C 0.927 -0.571 -0.819
C -0.024 -0.328 0.316
N -0.942 -1.368 0.541
Si 0.211 1.423 1.622
O -0.665 0.919 0.249
C -1.964 1.559 -1.078
H 2.341 -1.760 0.308
H 2.528 -1.881 -1.442
H 1.215 -2.726 -0.649
H 0.339 -0.653 -1.744
H 1.555 0.314 -0.921
H -0.535 -2.284 0.442
H -1.421 -1.292 1.427
H -0.161 0.731 2.875
H -0.313 2.810 1.740
H 1.676 1.554 1.477
H -1.315 1.900 -1.870
H -2.513 0.646 -1.247
H -2.445 2.318 -0.481

20
product, -108 kJ/mol relative to the reactant
C 1.289 -1.864 0.195
C 0.832 -0.540 0.726
C -0.447 -0.148 0.803
N -1.558 -0.860 0.370
Si 0.162 2.171 1.985
O -0.839 1.070 1.274
C -0.494 0.226 -2.841
H 2.097 -2.270 0.803
H 1.670 -1.773 -0.824
H 0.493 -2.607 0.179
H 0.289 0.016 -2.117
H 1.593 0.173 1.015
H -1.418 -1.853 0.294
H -2.389 -0.628 0.886
H 0.859 1.574 3.139
H -0.724 3.258 2.422
H 1.158 2.679 1.024
H -0.057 0.608 -3.759
H -1.045 -0.687 -3.048
H -1.172 0.962 -2.419

Bond lengths, start to saddle to product (Å; atoms in order): C2–H11 1.09, 1.10, 2.95; C3–Si5 1.91, 2.20, 2.67; O6–C7 1.42, 1.96, 4.21; Si5–O6 2.58, 1.70, 1.65; C7–H11 2.61, 3.26, 1.09